Partners for C=N: lowest calculated barriers found (gas phase, electronic energies; relative to separate molecules)

| partner | products | barrier (eV) | reaction energy (eV) |
|---|---|---|---|
| methylenetrimethylphosphorane | CP1(C)(C)CCN1 | 0.40 ± 0.02 | -1.10 ± 0.02 |
| nitrone | CN1CNCO1 | 0.47 ± 0.02 | -1.11 ± 0.02 |
| 1,3-butadiene | C1=CCNCC1 | 0.90 ± 0.02 | -1.47 ± 0.02 |
| imidazole | C1=N[C@@H]2NC[C@H]1N2 | 1.11 ± 0.02 | +0.08 ± 0.02 |
| hydrogen sulfide | NCS | 1.14 ± 0.01 | -0.87 ± 0.01 |
| phosphaethene | C=NPC | 1.17 ± 0.01 | -1.33 ± 0.01 |